Loss of methylamine, calculated (electronic energies, gas phase; products apart; closed-shell steps only; ±2 kJ/mol)

barrier, reaction energy in kJ/mol
NCC(O)C#C[SiH3] → CN.O=CC#C[SiH3]: 421, 84
CNCC(=O)O → CN.O=C1CO1: 212, 207
CNC(O)CCS → CN.O=CCCS: 161, 55
CCC(=C(C)C)C(N)NC → CCC(C=N)=C(C)C.CN: 227, 43
CNC(C)(O)C(=C=N)N(C)O → CC(=O)C(=C=N)N(C)O.CN: 136, 27
CCCC(=N)CN → CCCC#N.CN: 415, 23